Computed activation energies (gas phase, no zero-point energy; relative to separate molecules; from a machine-learned potential, ±0.6 kcal/mol)

From C1=C(c2ccccc2)C1.c1ccoc1

| product | barrier (kcal/mol) |
|---|---|
| C1=CC2=C3C[C@@H]3[C@H]3C=CO[C@H]3[C@@H]2C=C1 | 34.4 |
| C1=C[C@@H]2[C@H](O1)[C@H]1C=C[C@@H]2C(C2=CC2)=C1 | 41.8 |
| C1=C[C@@H]2[C@H]3C=C[C@H](O3)[C@]2(C2=CC2)C=C1 | 42.0 |